Loss of formaldehyde, calculated (electronic energies, gas phase; reactants and products apart; closed-shell steps only)

(reaction energy, barrier; eV)
C=CC/C(=C\C)OCO → C=CCC(=O)CC.C=O: 0.12 ± 0.02, 1.46 ± 0.02
C=C(C=O)N(C)OC → C/N=C(\C)C=O.C=O: -1.06 ± 0.03, 1.48 ± 0.03
C#CC(N)(C[SiH2]O)OC → C=C=C(N)C[SiH2]O.C=O: 0.32 ± 0.03, 1.72 ± 0.03
COC(C)(C#CO)C(O)O → C=O.CC(=C=CO)C(O)O: 0.11 ± 0.02, 1.92 ± 0.02
C=[O+][O-].Clc1ccc(C2CN2)cc1 → C=N.C=O.O=Cc1ccc(Cl)cc1: -3.89 ± 0.04, 1.95 ± 0.10
C#C[C@](C)(OC)[C@@H](Cl)CPN → C=C=C(C)C(Cl)CPN.C=O: 0.37 ± 0.03, 1.98 ± 0.03
CC1=C(C)C1CO → C=O.CC1=CC1C: 1.02 ± 0.01, 2.05 ± 0.01
C=C[C@](C)(CO)[C@H](C)N → C/C=C(/C)C(C)N.C=O: 0.83 ± 0.03, 2.15 ± 0.03
CC[C@](Cl)(C=O)[C@](O)(F)OC → C/C=C(/Cl)C(O)(F)OC.C=O: 1.46 ± 0.03, 3.03 ± 0.03
COC(=O)C1=NSSC1 → C=O.O=C=C1CSSN1: 2.55 ± 0.03, 3.26 ± 0.03
CC(C=O)C1=NC1 → C/C=C1C=N/1.C=O: 1.79 ± 0.02, 3.53 ± 0.02
CC(C)(CO)C(C)(C)N=O → C=O.CC(C)C(C)(C)N=O: 0.81 ± 0.03, 4.14 ± 0.03
CC1(/C(O)=[O+]/CCCO)[BH2-]C1 → C=O.CC/[O+]=C(\O)C1(C)[BH2-]C1: 0.91 ± 0.03, 4.29 ± 0.03
C/C=N/CC(O)(C=O)CC → C/C=N/CC(=O)CC.C=O: 0.91 ± 0.03, 4.53 ± 0.03